Calculated relative energies of isomers, kcal/mol (electronic energies, gas phase; best shapes found; machine-learned potential)

C=C=C=N/C=C\C  0.0
C=C=C=N/C=C/C  0.1 ± 2.1
C=C1[C]N=CC1C  25.9 ± 2.1
CC1C=NC2=C1C2  26.5 ± 2.1

C/C(O)=C1\CCCN1  0.0
C=N/C(CC)=C(/C)O  8.0 ± 0.6
C=CCC(=N)C(C)O  8.3 ± 0.6